Computed reactions and their energies (gas phase, electronic energies; reactants and products apart; closed-shell steps only; machine-learned potential)

Reactions of C=CC(=S)C(C)(SC)P(C)Br

| product | reaction energy (kJ/mol) |
|---|---|
| C=C/C(S)=C(\C)SC.C=PBr | 124 ± 3 |
| C=C/C(S)=C(/C)SC.C=PBr | 119 ± 3 |
| C=C/C(S)=C(/C)P(C)Br.C=S | 112 ± 3 |
| C=C/C(S)=C(\C)P(C)Br.C=S | 118 ± 3 |
| C=[S+]C(C)(/C([S-])=C\C)P(C)Br | 197 ± 9 |
| C/C=C1\SCP(Br)C1(C)SC | -72 ± 3 |

Reactions of CCCO[SiH2]C(C)=O

| product | reaction energy (kJ/mol) |
|---|---|
| CCCO[SiH2]C.[C-]#[O+] | -25 ± 2 |
| CC=O.CCC[O+]=[SiH-] | 166 ± 2 |
| CCCO/[SiH]=C(\C)O | 132 ± 2 |
| C=C(O)[SiH2]OCCC | 24 ± 2 |
| C=CC.CC(=O)[SiH2]O | 48 ± 2 |
| CC(=O)[SiH]1CCCO1.[H][H] | 52 ± 2 |
| CC(=O)[SiH3].CCC=O | 180 ± 2 |

Reactions of CC1=CC=C=C1.N=C1NC(P)O1

| product | reaction energy (kJ/mol) |
|---|---|
| CC1=CC=[C-]C1[NH+]1C(=N)OC1P | -19 ± 9 |

Reactions of CC(C)C.S=C1N=CCN1

| product | reaction energy (kJ/mol) |
|---|---|
| CC(C)(C)C1CNC(=S)N1 | -124 ± 3 |

Reactions of C/C=C(\Cl)CS.NN=C=C=O

| product | reaction energy (kJ/mol) |
|---|---|
| C/C=C(\Cl)CSC(=O)/C=N\N | -233 ± 3 |

Reactions of CC1=NC(O)N1C

| product | reaction energy (kJ/mol) |
|---|---|
| C/N=C(C)/N=C/O | -56 ± 2 |
| C/N=C(\C)NC=O | -106 ± 2 |
| C/N=C\O.CC#N | -22 ± 2 |
| CC(=N)N(C)C=O | -115 ± 2 |
| CN1C=NC1(C)O | 12 ± 2 |
| C=C1NC(O)N1C | 18 ± 2 |

Reactions of CN(C)SC(C)(C)C

| product | reaction energy (kJ/mol) |
|---|---|
| C=C(C)C.CN(C)S | 114 ± 2 |

Reactions of C=C(F)NCP(C)F

| product | reaction energy (kJ/mol) |
|---|---|
| C=C(F)N1C[PH]1(C)F | 87 ± 2 |
| C=C=NCP(C)F.F | 79 ± 2 |
| C/C(F)=N/CP(C)F | -50 ± 2 |
| C=PCNC(=C)F.F | 182 ± 2 |
| C=C(F)N/C=P/C.F | 142 ± 2 |